Calculated relative energies of isomers, eV (gas phase, electronic energies; best shapes found; machine-learned potential)

| isomer | energy |
|---|---|
| BC(C#CC=O)CN | 0.00 |
| BC(=C=C=C[O-])C[NH3+] | 0.48 ± 0.02 |
| NCC1[BH2-][O+]=CC#C1 | 0.53 ± 0.03 |

| isomer | energy |
|---|---|
| CC1=CC12CSC(=O)C2=O | 0.00 |
| C=C1[C@H]2OC(=S)C(=O)[C@@]12C | 0.30 ± 0.03 |
| CC1=C2CSC(=C=O)OC12 | 1.67 ± 0.03 |

| isomer | energy |
|---|---|
| O[C@]12CC[C@H](CN1)C2 | 0.00 |
| NCC1C=C(O)CC1 | 0.37 ± 0.02 |
| CCC(C=C=O)CN | 0.83 ± 0.02 |

| isomer | energy |
|---|---|
| CC(=O)Cn1nccn1 | 0.00 |
| CC(=O)Cn1ccnn1 | 0.22 ± 0.03 |
| C=C(O)Cn1ccnn1 | 0.62 ± 0.03 |
| C/C(O)=C\n1ccnn1 | 0.68 ± 0.03 |
| C=C1CN2N=NCC2O1 | 1.36 ± 0.03 |
| C/C([O-])=C\n1ccn[nH+]1 | 1.97 ± 0.03 |
| C[C@]12CN3[C@H](C=NN31)O2 | 2.75 ± 0.03 |

| isomer | energy |
|---|---|
| C#Cn1ccnn1 | 0.00 |
| C#C/N=C\C=[N+]=[N-] | 0.55 ± 0.02 |
| [C]=CC1C=NN=N1 | 2.70 ± 0.02 |

| isomer | energy |
|---|---|
| CC1=CCCC1C=O | 0.00 |
| C[C@]12C=CO[C@H]1CC2 | 0.78 ± 0.02 |
| CC1(CC=O)C=CC1 | 1.16 ± 0.02 |
| CC1(/C=C\O)C=CC1 | 1.48 ± 0.02 |
| CC1=C[CH-][O+]=CCC1 | 2.24 ± 0.02 |

| isomer | energy |
|---|---|
| C=C1C(=N)NC=C1C | 0.00 |
| C/C(C#N)=C(/C)C=N | 0.25 ± 0.02 |
| C=C(C#N)/C(C)=C\N | 0.26 ± 0.02 |
| CC1=C(C#N)CC1N | 0.69 ± 0.02 |
| CC1=C[NH2+]C[C-]1C#N | 1.72 ± 0.02 |

| isomer | energy |
|---|---|
| CCCC(=N)C(C)C | 0.00 |
| CC/C=C(\N)C(C)C | 0.14 ± 0.02 |
| CC/C=C(\[NH3+])[C-](C)C | 3.08 ± 0.02 |

| isomer | energy |
|---|---|
| C=CC=C=CC(=S)NOC | 0.00 |
| CC=C=C=CC(=S)NOC | 0.30 ± 0.03 |
| C=CC#C/C=C(\S)NOC | 0.37 ± 0.03 |
| C=C[C-]=C=C/C([SH2+])=N\OC | 2.71 ± 0.03 |

| isomer | energy |
|---|---|
| O=C1C[C@H]2C=CC[C@H]2O1 | 0.00 |
| CC(=O)OC1=CC=CC1 | 0.69 ± 0.02 |
| CC(=O)OC1C=CC=C1 | 0.80 ± 0.02 |
| C=C1O[C@@H]2C=CC[C@@H]2O1 | 1.34 ± 0.02 |
| C=C(O)OC1C=CC=C1 | 1.96 ± 0.02 |
| C[C@]12O[C@H]3[C@H](C=C[C@H]31)O2 | 2.19 ± 0.02 |